Computed reactions and their energies (gas phase, electronic energies; products apart; machine-learned potential, ±3 kJ/mol)

From N=COC1(S)CC1=O
  [NH2+]=COC1([S-])CC1=O   ΔE +58 kJ/mol  ([1,5] hydrogen shift)
  C=C(O)C(=S)OC=N   ΔE -111 kJ/mol
  NC=O.O=C1C=C1S   ΔE -12 kJ/mol
  C=C(S)OC=N.[C-]#[O+]   ΔE -80 kJ/mol  (retro-[2+1] cycloaddition)

From CCN(SC)C(=N)OC
  C=S.CC/N=C(/N)OC   ΔE +96 kJ/mol
  C=S.CC/N=C(\N)OC   ΔE +71 kJ/mol
  CCN(SC)C(=O)NC   ΔE -92 kJ/mol  ([1,3] shift of a group)
  C=C.CO/C(N)=N\SC   ΔE +110 kJ/mol  (loss of ethylene)
  C=S.CCNC(=N)OC   ΔE +70 kJ/mol
  CCN(C#N)SC.CO   ΔE +99 kJ/mol  (loss of methanol)
  CCN/C(=N/SC)OC   ΔE +22 kJ/mol  ([1,3] shift of a group)
  C=C.COC(=N)NSC   ΔE +85 kJ/mol  (loss of ethylene)